Lowest calculated barriers found (electronic energies, gas phase; reactants and products apart; closed-shell steps only)

reaction, barrier, reaction energy (kcal/mol)
C=P.O=C(F)CB(O)O -> CPO/C(F)=C\B(O)O | 28.2 ± 0.6 | -14.7 ± 0.6
C=P.O=C(F)CB(O)O -> CPOB(O)CC(=O)F | 32.0 ± 0.6 | -34.8 ± 0.6
C=P.O=C(F)CB(O)O -> O=C(F)CB(O)OCP | 48.5 ± 0.6 | -12.9 ± 0.6
C=P.O=C(F)CB(O)O -> C=PF.O=CCB(O)O | 49.7 ± 0.7 | -13.0 ± 0.6
C=P.O=C(F)CB(O)O -> C=PC(O)(F)CB(O)O | 49.8 ± 0.6 | -1.6 ± 0.6
CC=C1CSCSC1 -> C=C(CC)CSC=S | 43.7 ± 0.6 | 9.7 ± 0.6
CC=C1CSCSC1 -> C=CC(=C)CSCS | 56.9 ± 0.6 | 18.1 ± 0.6
FC12COB1CC(=S)O2 -> FC1=[O+]C(=S)C[B-]12CO2 | 20.1 ± 0.6 | 18.1 ± 0.6
FC12COB1CC(=S)O2 -> C=C(F)OC(=S)CB=O | 27.1 ± 0.6 | -26.6 ± 0.6
FC12COB1CC(=S)O2 -> FC12COB1C=C(S)O2 | 59.4 ± 0.6 | 8.2 ± 0.6
FC12COB1CC(=S)O2 -> O=[B-]1CC(=S)[O+]=C1CF | 62.8 ± 0.7 | 9.5 ± 0.6
O=C=C=NC1=CCN1 -> C=CC(=N)N=C=C=O | 33.6 ± 0.6 | -15.9 ± 0.6
CN.NC(=O)CC(=O)F -> CNC(=O)CC(N)=O.F | 8.5 ± 0.6 | -15.1 ± 0.6
CN.NC(=O)CC(=O)F -> CNC(N)(O)CC(=O)F | 42.2 ± 0.6 | 0.2 ± 0.6
CN.NC(=O)CC(=O)F -> NCC(O)(F)CC(N)=O | 79.7 ± 0.6 | -14.1 ± 0.6
CNCCB(CCO)OC -> C=C.CNCCB(O)OC | 30.9 ± 0.7 | -16.9 ± 0.7
CNCCB(CCO)OC -> C[NH2+]C/C=[B-](/CCO)OC | 52.1 ± 0.7 | 33.2 ± 0.7
CNCCB(CCO)OC -> C=N.CCB(CCO)OC | 87.9 ± 2.1 | 16.0 ± 0.7
C/C=C(/CC)C(C)(C#N)CC -> C/C=C(/CC)C(C)=C=N.C=C | 68.4 ± 0.8 | 48.2 ± 0.8
C/C=C(/CC)C(C)(C#N)CC -> CC[C@@H]1[C@H](C)CC[C@]1(C)C#N | 103.3 ± 0.8 | -19.5 ± 0.8
C/C=C(/CC)C(C)(C#N)CC -> C/C=C\C(C)(C#N)CC.C=C | 115.7 ± 0.8 | 24.7 ± 0.8
OCN1COCC1CF -> C=O.FCC1COCN1 | 43.6 ± 0.7 | 17.8 ± 0.6
OCN1COCC1CF -> C=[N+](CO)C(C[O-])CF | 61.8 ± 0.7 | 51.4 ± 0.6
OCN1COCC1CF -> OC[NH+]1COCC1[CH-]F | 71.9 ± 0.6 | 68.0 ± 0.6
OCN1COCC1CF -> CO.FCC1COC=N1 | 81.5 ± 2.1 | 7.3 ± 0.6
OCN1COCC1CF -> C=NC(CF)COCO | 82.5 ± 0.7 | 8.6 ± 0.6
OCN1COCC1CF -> CC(CF)N(C=O)CO | 88.5 ± 2.1 | -22.5 ± 0.6
N[C@@H]1N/C(=C\S)[C@@]1(O)NO -> N[C@@H]1N=C(CS)[C@@]1(O)NO | 40.3 ± 0.7 | -0.7 ± 0.7
N[C@@H]1N/C(=C\S)[C@@]1(O)NO -> N[C@@H]1[NH+]=C(CS)[C@@]1(O)N[O-] | 41.7 ± 0.7 | 35.2 ± 0.7
N[C@@H]1N/C(=C\S)[C@@]1(O)NO -> NC1NC(=C\S)/C1=N\O.O | 57.6 ± 0.7 | 6.0 ± 0.7
N[C@@H]1N/C(=C\S)[C@@]1(O)NO -> N=CC(O)(NO)/C(N)=C/S | 64.0 ± 0.7 | -8.4 ± 0.7
Cl[C@@]12CO[C@@H](C1)[SiH2]C2 -> Cl[C@@]12CC[Si@@H](C1)OC2 | 54.5 ± 0.6 | -39.6 ± 0.6
Cl[C@@]12CO[C@@H](C1)[SiH2]C2 -> Cl[C@@]12C[OH+][C@@H](C1)[SiH-]C2 | 61.5 ± 0.6 | 58.7 ± 0.6
Cl[C@@]12CO[C@@H](C1)[SiH2]C2 -> C=C1COC([SiH2]Cl)C1 | 72.2 ± 0.6 | -16.4 ± 0.6
Cl[C@@]12CO[C@@H](C1)[SiH2]C2 -> O=CC1(Cl)CC[SiH2]C1 | 74.7 ± 2.1 | -10.2 ± 0.6
Cl[C@@]12CO[C@@H](C1)[SiH2]C2 -> C1=C2C[SiH2]C(C2)O1.Cl | 77.7 ± 0.6 | 57.7 ± 0.6
Cl[C@@]12CO[C@@H](C1)[SiH2]C2 -> OCC1(Cl)C=C[SiH2]C1 | 78.7 ± 0.6 | -2.5 ± 0.6
Cl[C@@]12CO[C@@H](C1)[SiH2]C2 -> [SiH3][C@@H]1[C@@H]2C[C@@]1(Cl)CO2 | 98.3 ± 0.6 | 28.4 ± 0.6
C=CC(=C)OC.N#CCC(=O)F -> COC1=CCC(F)(CC#N)OC1 | 32.9 ± 0.8 | -20.3 ± 0.8
C=CC(=C)OC.N#CCC(=O)F -> C=C(OC)C(C)O/C(F)=C/C#N | 34.7 ± 0.8 | 2.9 ± 0.8
C=CC(=C)OC.N#CCC(=O)F -> C=C=C(CC(O)(F)CC#N)OC | 36.1 ± 0.8 | 3.3 ± 0.8
C=CC(=C)OC.N#CCC(=O)F -> C=CC(CO/C(F)=C/C#N)OC | 54.3 ± 0.9 | 9.9 ± 0.8
CC(=O)NC(O)Cl -> CC(=O)NC=O.Cl | 19.4 ± 0.5 | -0.2 ± 0.5
CC(=O)NC(O)Cl -> CC(=N)O.O=CCl | 20.8 ± 0.5 | 19.1 ± 0.5
CC(=O)NC(O)Cl -> CC(=O)/N=C/O.Cl | 29.6 ± 0.5 | 13.7 ± 0.5
CC(=O)NC(O)Cl -> C/C(O)=N\C(O)Cl | 45.6 ± 0.5 | 9.9 ± 0.5